Lowest calculated barriers found (gas phase, no zero-point energy; products apart; closed-shell steps only; from a machine-learned potential, ±2 kJ/mol)

reactant: CN1CCC(C)(O)C1
product: C=C1CCN(C)C1.O
barrier: 313 kJ/mol
reaction energy: 75 kJ/mol

reactant: CN1CCC(C)(O)C1
product: C[NH+]1[CH-]CC(C)(O)C1
barrier: 341 kJ/mol
reaction energy: 246 kJ/mol

reactant: CN1CCC(C)(O)C1
product: CCN(C)CC(C)=O
barrier: 349 kJ/mol
reaction energy: 29 kJ/mol

reactant: CN1CCC(C)(O)C1
product: CC(=O)CCN(C)C
barrier: 360 kJ/mol
reaction energy: 29 kJ/mol

reactant: CN1CCC(C)(O)C1
product: C.CN1CCC(=O)C1
barrier: 372 kJ/mol
reaction energy: 40 kJ/mol

reactant: CN1CCC(C)(O)C1
product: C=C(O)CN(C)CC
barrier: 429 kJ/mol
reaction energy: 62 kJ/mol